CC(=O)OC(F)(F)F with 4 partners: lowest calculated barriers found (gas phase, electronic energies; relative to separate molecules; products apart, ions in contact; ±3 kJ/mol)

hydroxylamine: CC(=O)[NH2+]O.[O-]C(F)(F)F, barrier 47 kJ/mol, ΔE 12 kJ/mol
water: CC(=O)O.OC(F)(F)F, barrier 123 kJ/mol, ΔE -32 kJ/mol
hydrogen sulfide: CC(=O)S.OC(F)(F)F, barrier 156 kJ/mol, ΔE -3 kJ/mol
silane: CC=O.FC(F)(F)O[SiH3], barrier 177 kJ/mol, ΔE -87 kJ/mol